Calculated reactions, lowest barriers found (electronic energies, gas phase; relative to separate molecules; products apart, ions in contact; closed-shell steps only; from a machine-learned potential)

From CC(O)(C=C=C=O)CS

| product | barrier (kcal/mol) | reaction energy (kcal/mol) |
|---|---|---|
| C[C@]1(O)CS[C@@H]1C=C=O | 38 ± 2 | -18 ± 1 |
| C[C@]1(CS)O[C@H]1C=C=O | 43 ± 2 | -2 ± 1 |
| C#CC=O.CC(=O)CS | 51 ± 1 | 17 ± 1 |
| C/C(C=C=C=O)=C\S.O | 72 ± 1 | 8 ± 1 |
| CSC(C)(O)C=C=C=O | 75 ± 1 | -1 ± 1 |
| CC1(CS)C=CC(=O)O1 | 77 ± 1 | -48 ± 1 |
| CC(=O)C=C=C=O.CS | 87 ± 1 | 13 ± 1 |
| C.O=C=C=CC(=O)CS | 94 ± 1 | 12 ± 1 |

From PC=C=C1NN1

| product | barrier (kcal/mol) | reaction energy (kcal/mol) |
|---|---|---|
| N=C1N/C1=C\P | 23 ± 1 | -32 ± 1 |
| N=C1N/C1=C/P | 23 ± 2 | -31 ± 1 |
| N=[NH+][C-]=C=CP | 35 ± 2 | 6 ± 1 |
| P=CC=C1NN1 | 46 ± 1 | -21 ± 1 |
| PC=C=C1[N-][NH2+]1 | 46 ± 1 | 20 ± 1 |

From C=CC(C)(C)C(N)O

| product | barrier (kcal/mol) | reaction energy (kcal/mol) |
|---|---|---|
| CC=C(C)C.NC=O | 41 ± 1 | -2 ± 1 |
| C=CC(C)(C)C=O.N | 42 ± 1 | 11 ± 1 |
| CC=C(C)C.N=CO | 47 ± 1 | 9 ± 1 |
| C=CC(C)(C)C=N.O | 54 ± 1 | 14 ± 1 |
| C[C@H]1O[C@H](N)C1(C)C | 71 ± 1 | 5 ± 1 |
| CC1(C)CCOC1N | 80 ± 1 | -9 ± 1 |

From CC#CCC=N.N=C=NC(=O)N1OO1

| product | barrier (kcal/mol) | reaction energy (kcal/mol) |
|---|---|---|
| C=C=C(CC=N)C(O)(N=C=N)N1OO1 | 31 ± 1 | -9 ± 1 |

From C/C=N/S/C=C(\C)O

| product | barrier (kcal/mol) | reaction energy (kcal/mol) |
|---|---|---|
| CC#N.CC(O)C=S | 39 ± 1 | -2 ± 1 |
| C/C=N/SCC(C)=O | 54 ± 1 | -9 ± 1 |
| C=C(O)[C@H]1SN[C@H]1C | 60 ± 1 | 11 ± 1 |
| C=CNS/C=C(\C)O | 67 ± 1 | 6 ± 1 |
| C.C/C=N/SC=C=O | 89 ± 1 | 15 ± 1 |

From C=C=C(OC)C1CC(=O)ON1

| product | barrier (kcal/mol) | reaction energy (kcal/mol) |
|---|---|---|
| CC#COC.O=c1cc[nH]o1 | 59 ± 1 | 25 ± 1 |
| C=C=C(/C=[NH+]\[O-])OC.C=C=O | 70 ± 1 | 50 ± 1 |
| C=C=C(OC)[C@H]1C[C@@]2(O)ON12 | 92 ± 1 | 38 ± 1 |

From CC1=CC(OC#N)C1

| product | barrier (kcal/mol) | reaction energy (kcal/mol) |
|---|---|---|
| CC1(N=C=O)C=CC1 | 21 ± 1 | -22 ± 1 |
| C[C@]12C[C@H]1[C@H]2N=C=O | 34 ± 1 | -6 ± 1 |
| C=C(C)/C=C/OC#N | 34 ± 1 | -4 ± 1 |

From CC1CC1=C=C=C=N

| product | barrier (kcal/mol) | reaction energy (kcal/mol) |
|---|---|---|
| C=CCC#CC=C=N | 39 ± 1 | -19 ± 1 |
| C/C=C1/CC1=C=C=N | 42 ± 2 | 4 ± 1 |
| CC1CC1=C=C1C=N1 | 59 ± 1 | 25 ± 1 |
| C=CCC=C=C=C=N | 61 ± 1 | -12 ± 1 |

From C=C(OC)ON.FC(S)C1CC1

| product | barrier (kcal/mol) | reaction energy (kcal/mol) |
|---|---|---|
| CO[C@](C)(ON)S[C@H](F)C1CC1 | 14 ± 1 | -24 ± 1 |

From O=C=C1COCC1=S

| product | barrier (kcal/mol) | reaction energy (kcal/mol) |
|---|---|---|
| O=C1SC2=C1COC2 | 14 ± 1 | 12 ± 1 |
| O=C=C1COC=C1S | 65 ± 1 | 8 ± 1 |
| C=C(S)C(=C=O)C=O | 81 ± 1 | -1 ± 1 |
| C=C(C=O)C(=S)C=O | 82 ± 1 | 4 ± 1 |

From COC/[N+](C)=C\C(F)F

| product | barrier (kcal/mol) | reaction energy (kcal/mol) |
|---|---|---|
| C=O.C=[N+](C)CC(F)F | 36 ± 1 | -4 ± 1 |
| C=[N+](C)C=C(F)F.CO | 47 ± 1 | 12 ± 1 |
| COC[N+](C)=C=CF.F | 71 ± 1 | 32 ± 1 |
| C=[N+](/C=C/F)COC.F | 95 ± 1 | 9 ± 1 |

From C/C(P)=C/N.C=C=C/C=C/O

| product | barrier (kcal/mol) | reaction energy (kcal/mol) |
|---|---|---|
| C=C=C[C@H](C=O)[C@H](N)[C@H](C)P | 26 ± 1 | -20 ± 1 |
| C=C=C[C@H](CO)[C@H](N)C(C)=P | 28 ± 1 | -14 ± 1 |
| C=C=C[C@H](C=O)[C@](C)(P)CN | 35 ± 1 | -18 ± 1 |
| C=C=C[C@H](CO)[C@@](C)(P)C=N | 42 ± 1 | -12 ± 1 |